Loss of ammonia, calculated (electronic energies, gas phase; products apart; closed-shell steps only; ±0.6 kcal/mol)

barrier, reaction energy in kcal/mol
- C=C(C)/C(C)=C/C(C)(N)O → C=C(C)/C(C)=C/C(C)=O.N: 40, 4
- NC(O)CC(=O)CN(O)CF → N.O=CCC(=O)CN(O)CF: 47, 16
- C=C(C)/C(C)=C/C(C)(N)O → C=C(C)C(=C)/C=C(\C)O.N: 54, 15
- C=CCC(C)C(C)(C)N → C=CCC(C)C(=C)C.N: 73, 15
- C=C1C[C@@](C)(N)[C@H](C)O1 → C=C1CC(=C)C(C)O1.N: 73, 19
- COP(C)C(C)(C)N → C=C(C)P(C)OC.N: 72, 15
- CNCOC(C)(N)O → CNCOC(C)=O.N: 43, -6
- N[C@@]1(O)[C@H](O)SC[C@@]1(F)C=O → N.O=C[C@]1(F)CS[C@@H](O)C1=O: 42, 19
- CCPC(C)(N)CC=N → C=C(CC=N)PCC.N: 72, 15
- CCSP(N)O → CCSP=O.N: 30, 16